Calculated reactions, lowest barriers found (gas phase, electronic energies; reactants and products apart; closed-shell steps only; from a machine-learned potential, ±0.6 kcal/mol)

product, barrier, reaction energy (kcal/mol)

COCCC(N)=O.NO
COCCC(N)(O)NO	38.7	2.0
COCCC(=O)NO.N	43.4	-1.7
COCCC(=O)ON.N	44.3	-0.5
CCOC.NOC(N)=O	81.3	-4.9

* * *

NC(=O)Cc1cccs1.NO
NC(O)(Cc1cccs1)NO	41.8	-2.1
NC(=O)CC1(NO)CC=CS1	63.2	-1.8

* * *

CC#CNC(C)=O.NO
CC#C/N=C(/C)O.NO	18.7	4.1
C.CC#CNC(=O)ON	78.4	-7.5

* * *

CC(=O)NCCl.NO
CC(=O)NO.NCCl	42.0	-1.0
C.NOC(=O)NCCl	78.6	-7.8

* * *

NC(=O)Cc1ccco1.NO
NC(O)(Cc1ccco1)NO	38.7	-1.1
NC(=O)CC1=CCC(NO)O1	60.8	-9.8

* * *

CC(N)=O.c1c[nH]cn1
CC(=N)O.c1c[nH]cn1	23.3	10.6
C=C(N)OC1NC=CN1	43.4	34.9
C[C@]1(N)O[C@H]2C=N[C@@H]1N2	47.8	28.6
NC(=O)CC1C=NCN1	60.1	4.8
C1=NC=NC1.CC(=N)O	60.2	27.1
CC(=O)NC1CNC=N1	69.3	-0.6

* * *

CC#CCC(N)=O.c1c[nH]cn1
CC1=C(CC(N)=O)[C@H]2N=C[C@@H]1N2	29.8	-8.1

* * *

CC(=O)NS(C)(=O)=O.c1c[nH]cn1
CC(O)(NS(C)(=O)=O)n1ccnc1	48.9	-2.1
CC(=O)NS(C)(=O)(O)n1ccnc1	55.4	53.2